[4+2] cycloaddition, calculated reaction energy (electronic energies, gas phase; relative to separate molecules; ±4 kJ/mol)

reaction energy in kJ/mol
CC(=C=N)N=O.FC1=CN=CC1 → C[C@@]1(N=O)C(=N)[C@@]2(F)C=N[C@@H]1C2: -152
C=C(N)/C=C/F.CC1C=NPO1 → C[C@@H]1OPN2[C@@H](F)C=C(N)C[C@@H]12: -165
C=C(O)C(N)=O.O=C=C1C2SN12 → NC1=C(O)C[C@@]2(C(=O)O1)[C@@H]1SN12: -173
C=C(N)/C=C/F.CC1C=NPO1 → C[C@@H]1OPN2CC(N)=C[C@@H](F)[C@H]12: -142
C=CCC(C)Br.N=CC=O → C[C@@H](Br)C[C@@H]1CNC=CO1: -100
N#C[SiH](O)F.SCc1ncco1 → O[Si@@H](F)C1=N[C@@]2(CS)N=C[C@@H]1O2: 83